Lowest calculated barriers found (gas phase, no zero-point energy; products apart; closed-shell steps only; from a machine-learned potential)

reaction, reaction energy, barrier (kJ/mol)
C=CC(C)C(=C)/C(N)=N/C>>C=C[C@@H](C)[C@@H]1CN(C)C1=N  25 ± 3  366 ± 9
C=C(/C=C/Cl)OC>>C=[O+][C-](C)/C=C/Cl  172 ± 9  248 ± 2
C=C(/C=C/Cl)OC>>C=C=CCCl.C=O  126 ± 2  288 ± 2